Easiest reactions found, calculated (gas phase, electronic energies)

C1CC[C@@H]([C@H]2CN2)SC1

| product | reaction energy (eV) | barrier (eV) |
|---|---|---|
| [CH2-]/[NH+]=C/C1CCCCS1 | 1.01 ± 0.03 | 2.12 ± 0.03 |
| N=CCC1CCCCS1 | -0.66 ± 0.03 | 2.76 ± 0.09 |
| C/N=C/C1CCCCS1 | -0.50 ± 0.03 | 2.94 ± 0.03 |
| SCCC/C=C/C1CN1 | 0.93 ± 0.03 | 3.41 ± 0.03 |
| C=CCC[C@H](S)[C@H]1CN1 | 0.92 ± 0.03 | 3.60 ± 0.09 |
| CN/C=C/CCCC=S | 0.55 ± 0.03 | 3.74 ± 0.09 |